Calculated relative energies of isomers, kJ/mol (gas phase, no zero-point energy; best shapes found; ±3 kJ/mol)

Oc1cnc(N2C=C(S)C2)o1  0
C=C(S)/C=N/C(=O)NC#CO  57
O=C([NH+]=C=C[O-])N1C=C(S)C1  137
O=C(NC#CO)N1C=C(S)C1  140
OC#C/N=C(/O)N1C=C(S)C1  180